Calculated reaction path (gas phase, electronic energies; ±0.5 kcal/mol)

O=CNC#CC=S → S=Cc1[c-][nH+]co1 (ring closure (ring of 5))

Start (Å)
O -1.90 0.30 1.73
C -0.82 0.04 2.17
N 0.31 -0.16 1.38
C 0.29 -0.07 0.05
C 0.28 0.01 -1.16
C 0.26 0.11 -2.56
S 1.56 -0.11 -3.52
H -0.60 -0.08 3.23
H 1.18 -0.38 1.84
H -0.70 0.35 -3.00

Saddle point (Å), 22.9 kcal/mol above the start
O -1.15 0.22 0.47
C -0.53 0.01 1.53
N 0.78 -0.26 1.41
C 1.23 -0.28 0.10
C 0.23 -0.01 -0.70
C -0.30 0.19 -1.99
S 0.58 0.09 -3.37
H -1.00 0.05 2.50
H 1.37 -0.44 2.20
H -1.36 0.43 -2.02

Product (Å), 16.9 kcal/mol from the start
O -1.01 0.19 0.37
C -0.47 0.00 1.53
N 0.82 -0.27 1.39
C 1.25 -0.28 0.05
C 0.07 0.02 -0.58
C -0.36 0.20 -1.93
S 0.59 0.08 -3.25
H -1.05 0.07 2.43
H 1.43 -0.45 2.17
H -1.41 0.44 -2.04

Bond lengths, start to saddle to product (Å; atoms in order): O1–C5 3.63, 1.82, 1.44


CCC1(C)NCCO1 → CC/C(C)=N/CCO

Start (Å)
C 0.35 -2.40 0.05
C 0.47 -1.26 -0.96
C 0.10 0.11 -0.41
C 0.33 1.18 -1.46
N -1.26 0.17 0.08
C -1.23 1.24 1.09
C 0.25 1.30 1.55
O 0.94 0.37 0.73
H 0.94 -2.19 0.94
H 0.72 -3.33 -0.39
H -0.68 -2.58 0.35
H -0.16 -1.45 -1.83
H 1.50 -1.20 -1.31
H -0.25 0.96 -2.36
H 1.38 1.23 -1.72
H 0.02 2.16 -1.09
H -1.46 -0.70 0.56
H -1.91 1.01 1.90
H -1.54 2.18 0.65
H 0.38 0.99 2.59
H 0.66 2.30 1.44

Saddle point (Å), 53.3 kcal/mol above the start
C -0.03 -2.43 -0.40
C 0.07 -1.24 -1.34
C -0.30 0.07 -0.74
C 0.06 1.31 -1.46
N -0.85 0.11 0.42
C -0.80 1.23 1.35
C 0.70 1.14 1.91
O 1.17 -0.11 1.78
H 0.56 -2.23 0.50
H 0.36 -3.32 -0.88
H -1.06 -2.64 -0.12
H -0.53 -1.38 -2.24
H 1.10 -1.12 -1.68
H 0.08 1.13 -2.54
H 1.06 1.60 -1.14
H -0.62 2.13 -1.24
H -0.81 -0.77 0.93
H -1.53 1.02 2.13
H -1.04 2.16 0.85
H 0.62 1.52 2.94
H 1.28 1.91 1.35

Product (Å), 5.4 kcal/mol from the start
C 0.41 -2.29 -1.10
C -0.03 -1.01 -1.77
C -0.23 0.16 -0.83
C -0.71 1.44 -1.47
N -0.01 0.00 0.41
C -0.21 1.13 1.31
C 0.52 0.82 2.61
O 0.10 -0.42 3.14
H 1.35 -2.16 -0.58
H 0.53 -3.08 -1.85
H -0.33 -2.62 -0.37
H -0.97 -1.15 -2.31
H 0.69 -0.70 -2.53
H -0.88 1.31 -2.53
H 0.02 2.23 -1.33
H -1.64 1.77 -1.00
H 0.10 -1.03 2.39
H -1.28 1.22 1.52
H 0.14 2.08 0.90
H 0.31 1.58 3.36
H 1.60 0.81 2.42

Bond lengths, start to saddle to product (Å; atoms in order): C3–O8 1.44, 2.91, 4.02; N5–H17 1.01, 1.02, 2.23; O8–H17 2.63, 2.25, 0.96